Lowest calculated barriers found (gas phase, electronic energies; reactants and products apart; closed-shell steps only; from a machine-learned potential)

Start: O=C(Cl)O[C@H]1C[C@H]1F

| product | barrier (eV) | reaction energy (eV) | kind |
|---|---|---|---|
| C=CC(F)OC(=O)Cl | 2.13 ± 0.02 | -0.70 ± 0.02 |  |
| O=C(Cl)OC/C=C\F | 2.23 ± 0.02 | -0.54 ± 0.02 |  |
| FC1C=C1.O=C(O)Cl | 2.43 ± 0.03 | 1.25 ± 0.02 |  |
| F[C@@H]1C[C@@H]1Cl.O=C=O | 3.02 ± 0.03 | -0.73 ± 0.02 | loss of carbon dioxide |
| C/C(F)=C/OC(=O)Cl | 3.02 ± 0.02 | -0.59 ± 0.02 |  |
| C/C(=C/F)OC(=O)Cl | 3.15 ± 0.02 | -0.47 ± 0.02 |  |
| O=CC(F)CC(=O)Cl | 3.17 ± 0.02 | -0.83 ± 0.02 |  |
| F.O=C(Cl)OC1C=C1 | 3.28 ± 0.02 | 1.16 ± 0.02 | loss of hydrogen fluoride |

* * *

Start: OC1=CCB2COC21

| product | barrier (eV) | reaction energy (eV) | kind |
|---|---|---|---|
| C=C/C(O)=C\BC=O | 2.10 ± 0.03 | -0.59 ± 0.02 |  |
| O=C1CC[B-]23C[O+]2C13 | 2.75 ± 0.02 | -0.66 ± 0.02 |  |

* * *

Start: OC(=S)C(F)COCCl

| product | barrier (eV) | reaction energy (eV) | kind |
|---|---|---|---|
| O=C(S)C(F)COCCl | 1.36 ± 0.03 | -0.16 ± 0.03 | [1,3] hydrogen shift |
| F.O=C1SC1COCCl | 1.54 ± 0.03 | 0.63 ± 0.03 | loss of hydrogen fluoride |
| O/C(S)=C(\F)COCCl | 2.77 ± 0.03 | 0.57 ± 0.03 | [1,3] hydrogen shift |
| C=C(F)C(O)=S.OCCl | 2.79 ± 0.03 | 0.53 ± 0.03 |  |
| C=O.OC(=S)C(F)CCl | 3.46 ± 0.03 | 0.55 ± 0.03 | loss of formaldehyde |

* * *

Start: CO[C@H](O)[C@@H](N)NO

| product | barrier (eV) | reaction energy (eV) | kind |
|---|---|---|---|
| CO.NC(C=O)NO | 2.30 ± 0.02 | 0.80 ± 0.02 | loss of methanol |
| CO[C@H](O)[C@@H]([NH3+])[N-]O | 2.65 ± 0.02 | 1.96 ± 0.02 | [1,3] hydrogen shift |
| COC(O)C(=N)N.O | 3.02 ± 0.02 | -1.47 ± 0.02 | loss of water |
| CO[C@H](O)[C@H](O)NN | 3.66 ± 0.04 | -0.41 ± 0.02 |  |

* * *

Start: CCP(S)CC.CO/C=N/S

| product | barrier (eV) | reaction energy (eV) | kind |
|---|---|---|---|
| CCP(CC)SC(NS)OC | 1.36 ± 0.04 | -0.46 ± 0.03 | addition |
| CCP(S)[C@H](C)[C@H](NS)OC | 3.56 ± 0.03 | -0.47 ± 0.03 | addition |

* * *

Start: CNCC(C)=N.COC1(C)SS1

| product | barrier (eV) | reaction energy (eV) | kind |
|---|---|---|---|
| CC(=N)C[NH+](C)[S-].COC(C)=S | 1.71 ± 0.04 | 0.31 ± 0.04 |  |

* * *

Start: CC[C@H](C)CN[C@H](N)OC

| product | barrier (eV) | reaction energy (eV) | kind |
|---|---|---|---|
| CCC(C)C/N=C\N.CO | 1.84 ± 0.03 | 0.40 ± 0.03 | loss of methanol |
| CCC(C)CNC=N.CO | 1.88 ± 0.03 | 0.33 ± 0.03 | loss of methanol |
| CCC(C)CN.COC=N | 2.39 ± 0.03 | 0.45 ± 0.03 |  |
| CCC(C)C/N=C/OC.N | 2.49 ± 0.03 | 0.23 ± 0.03 | loss of ammonia |
| CCC(C)CNC=O.CN | 3.33 ± 0.03 | -0.27 ± 0.03 | loss of methylamine |
| C.CC/C=C/NC(N)OC | 4.28 ± 0.09 | 0.73 ± 0.03 | loss of methane |

* * *

Start: CC[C@H]1CC(=O)[C@@H]1CN

| product | barrier (eV) | reaction energy (eV) | kind |
|---|---|---|---|
| C=C=O.CC/C=C/CN | 2.27 ± 0.03 | 1.18 ± 0.03 | retro-[2+2] cycloaddition |
| CCC1CC(O)=C1CN | 2.40 ± 0.03 | 0.50 ± 0.03 |  |
| C/C=C/C/C(O)=C\CN | 2.55 ± 0.03 | 0.47 ± 0.03 |  |
| CCC(/C=C/N)CC=O | 2.69 ± 0.03 | 0.08 ± 0.03 |  |
| CC[C@@H](C)[C@H]1CNC1=O | 3.30 ± 0.03 | -0.57 ± 0.03 |  |
| NCCC1CCC(=O)C1 | 3.84 ± 0.03 | -0.72 ± 0.03 |  |

* * *

Start: N=C1CNSC1.ONC(F)(F)P1OS1

| product | barrier (eV) | reaction energy (eV) | kind |
|---|---|---|---|
| N=C(F)F.N=C1CS[NH+]([S-])C1.O=PO | 1.39 ± 0.04 | -2.21 ± 0.04 |  |
| NC1(N(O)C(F)(F)P2OS2)CNSC1 | 1.68 ± 0.04 | -0.87 ± 0.04 | addition |

* * *

Start: CC1N(C)C(=N)[Si]1(C)C

| product | barrier (eV) | reaction energy (eV) | kind |
|---|---|---|---|
| CC1N(C)[Si]1(C)C.[C-]#[NH+] | 2.43 ± 0.03 | 1.71 ± 0.03 |  |
| CNC(C)[Si](C)(C)C#N | 2.99 ± 0.03 | -0.74 ± 0.03 |  |
| C/C=N/C.C[Si](C)=C=N | 3.41 ± 0.03 | 2.50 ± 0.03 | retro-[2+2] cycloaddition |
| C=[Si](C)C(=N)N(C)CC | 3.68 ± 0.03 | 1.40 ± 0.03 |  |

* * *

Start: N[S+]([BH2-]C(=O)N=C=O)C1=C(Br)C1

| product | barrier (eV) | reaction energy (eV) | kind |
|---|---|---|---|
| O=C=NC(=O)[BH2-][NH2+]SC1=C(Br)C1 | 0.99 ± 0.04 | -0.48 ± 0.04 | [1,2] shift of a group |

* * *

Start: CC1=C(O)C1.N=C/C(N)=C\Cl

| product | barrier (eV) | reaction energy (eV) | kind |
|---|---|---|---|
| C[C@]1([C@@H](N)/C(N)=C\Cl)CC1=O | 0.65 ± 0.03 | -1.62 ± 0.03 | addition |